Calculated reaction energies (gas phase, no zero-point energy; reactants and products apart; from a machine-learned potential, ±3 kJ/mol)

From B.OB(O)c1ccco1

| product | reaction energy (kJ/mol) | kind |
|---|---|---|
| B[C@@H]1C=CO[C@H]1B(O)O | -36 | addition |
| Bc1ccoc1B(O)O.[H][H] | -22 |  |
| BC1(B(O)O)C=CCO1 | -30 | addition |
| B[C@@]1(B(O)O)O[C@H]2C[C@H]21 | 99 |  |

From CC(CS)/N=C(/N)CN

| product | reaction energy (kJ/mol) | kind |
|---|---|---|
| CC(CS)NC(=N)CN | -11 | [1,3] hydrogen shift |

From CNC.O=Cc1cccs1

| product | reaction energy (kJ/mol) | kind |
|---|---|---|
| CN(C)C(O)c1cccs1 | -48 | addition |

From CCO.NC(=O)C=O

| product | reaction energy (kJ/mol) | kind |
|---|---|---|
| CCOC(O)C(N)=O | -72 | addition |
| CCOC(N)(O)C=O | 1 |  |

From O=CF.c1cc[nH]c1

| product | reaction energy (kJ/mol) | kind |
|---|---|---|
| F.O=Cn1cccc1 | -21 |  |
| O=C[C@@H]1C=C[C@H](F)N1 | 44 |  |
| O=C(F)C1C=CCN1 | -4 | addition |
| O[C@@H](F)[C@@H]1C=CN=C1 | 36 | addition |
| OC(F)n1cccc1 | -26 | addition |
| O[C@@H](F)[C@H]1C=CN=C1 | 36 | addition |

From C=CO.Nc1ccco1

| product | reaction energy (kJ/mol) | kind |
|---|---|---|
| NC1=CC(CC=O)CO1 | -71 | addition |
| NC1(CC=O)CC=CO1 | -78 | addition |
| C=COC1(N)CC=CO1 | -26 | addition |
| N=C1OC=CC1CCO | -81 | addition |
| NC1(/C=C\O)C=CCO1 | -31 | addition |